Calculated reaction path (gas phase, no zero-point energy; ±0.5 kcal/mol)

C=CC(F)(Cl)OCO → C=CC(=O)F.OCCl

14
reactant, positions in Å
C 2.18 -0.89 1.21
C 1.57 0.12 0.60
C 0.09 0.21 0.47
F -0.52 -0.92 0.93
Cl -0.52 1.54 1.56
O -0.24 0.45 -0.82
C -1.64 0.61 -1.10
O -1.92 0.01 -2.31
H 1.62 -1.70 1.65
H 3.26 -0.92 1.28
H 2.11 0.95 0.15
H -1.85 1.67 -1.22
H -2.22 0.20 -0.28
H -1.81 -0.94 -2.21

14
transition state, 45.1 kcal/mol above the reactant
C 2.35 -0.89 1.36
C 1.78 -0.17 0.39
C 0.49 -0.54 -0.19
F -0.14 -1.53 0.45
Cl -0.69 1.56 1.46
O 0.01 -0.12 -1.21
C -2.07 1.01 -0.94
O -2.49 0.55 -2.03
H 1.86 -1.75 1.78
H 3.32 -0.60 1.75
H 2.23 0.70 -0.05
H -1.68 2.02 -0.95
H -2.12 0.50 0.02
H -2.77 -0.37 -1.94

14
product, -12.3 kcal/mol relative to the reactant
C 1.98 -1.55 1.16
C 1.15 -0.93 0.32
C -0.16 -1.48 -0.03
F -0.47 -2.60 0.63
Cl -0.63 2.12 0.98
O -0.94 -1.03 -0.82
C -1.46 2.20 -0.64
O -0.70 1.66 -1.65
H 1.71 -2.49 1.62
H 2.95 -1.13 1.39
H 1.39 0.01 -0.15
H -1.61 3.25 -0.84
H -2.40 1.68 -0.49
H -0.73 0.70 -1.56

Bond lengths, start to saddle to product (Å; atoms in order): C3–Cl5 1.82, 2.92, 3.76; O6–C7 1.44, 2.38, 3.28; Cl5–C7 3.04, 2.82, 1.82


Brc1ncon1 → O=CN=C=NBr

7
reactant, positions in Å
Br -1.78 1.06 -1.84
C -0.52 0.41 -0.65
N -0.79 -0.58 0.25
C 0.37 -0.70 0.83
O 1.30 0.13 0.37
N 0.70 0.88 -0.64
H 0.64 -1.36 1.63

7
transition state, 47.3 kcal/mol above the reactant
Br -1.56 1.22 -1.95
C -0.41 0.37 -0.57
N -0.56 -0.69 0.13
C 0.60 -0.72 0.90
O 1.47 0.14 0.84
N 0.32 1.36 -0.83
H 0.67 -1.57 1.58

7
product, +17.0 kcal/mol relative to the reactant
Br -1.90 1.52 -2.39
C -0.17 0.60 -0.58
N 0.02 -0.29 0.20
C 0.78 -0.92 1.17
O 1.83 -0.51 1.56
N -0.33 1.53 -1.38
H 0.30 -1.83 1.53

Changing bonds at start, saddle and product (Å; atoms numbered as listed): Br1–C2 1.85, 1.99, 2.66; O5–N6 1.40, 2.37, 4.18; Br1–N6 2.76, 2.19, 1.86